Calculated reactions, lowest barriers found (gas phase, electronic energies; relative to the pair in contact; products in contact; from a machine-learned potential, ±0.6 kcal/mol)

reactant: CC(=O)C1CO1.[CH2-]C#N
product: C=C([O-])C1CO1.CC#N
barrier: 10.1 kcal/mol
reaction energy: -12.1 kcal/mol

reactant: CC(=O)C1CO1.[CH2-]C#N
product: CC(=O)C([O-])CCC#N
barrier: 12.5 kcal/mol
reaction energy: -41.8 kcal/mol

reactant: CC(=O)C1CO1.[CH2-]C#N
product: C/C([O-])=C\COCC#N
barrier: 24.4 kcal/mol
reaction energy: -26.8 kcal/mol

reactant: CC(=O)C1CO1.[CH2-]C#N
product: C[C@@]1([C@@H]2CO2)N=[C-]CO1
barrier: 39.2 kcal/mol
reaction energy: +25.2 kcal/mol

reactant: CC(=O)C1CO1.[CH2-]C#N
product: C#C[N-][C@@](C)(O)[C@H]1CO1
barrier: 41.6 kcal/mol
reaction energy: +22.3 kcal/mol

reactant: CC(=O)C1CO1.[CH2-]C#N
product: C/C([O-])=C/OCCC#N
barrier: 51.2 kcal/mol
reaction energy: -26.8 kcal/mol


reactant: CC(=O)C1CO1.[Cl-]
product: CC(=O)C([O-])CCl
barrier: 19.6 kcal/mol
reaction energy: +12.7 kcal/mol